Calculated reactions (gas phase, no zero-point energy; reactants and products apart; closed-shell steps only)

ClCC(Cl)[SH:3].O=[C:1]=[C:2]1NC1P>>O=[C:1]([C@H:2]1N[C@H]1P)[S:3][C@@H](Cl)CCl
broken S3–H4; formed C1–S3, C2–H4
barrier 25.6 ± 0.8 kcal/mol, reaction energy -51.6 ± 0.8 kcal/mol

ClCC(Cl)[SH:3].PC1NC1=[C:2]=[O:1]>>P[C@@H]1N/C1=[C:2](/[OH:1])[S:3][C@@H](Cl)CCl
broken S3–H4; formed O1–H4, C2–S3
barrier 42.5 ± 0.9 kcal/mol, reaction energy -22.7 ± 0.8 kcal/mol

O=[C:1]=[C:2]1NC1P.SC(Cl)[CH2:3]Cl>>O=[CH:1][C@@:2]1([C@@H:3](Cl)[C@H](S)Cl)N[C@H]1P
broken C3–H4; formed C1–H4, C2–C3
barrier 53.7 ± 2.2 kcal/mol, reaction energy -40.8 ± 0.8 kcal/mol

C[CH2:1][C:2](CP)(CCO)[F:3]>>C/[CH:1]=[C:2](\CP)CCO.[FH:3]
broken C1–H4, C2–F3; formed F3–H4
barrier 58.4 ± 0.6 kcal/mol, reaction energy +15.7 ± 0.6 kcal/mol

CC[C:1](CCO)([F:2])[CH2:3]P>>CC/[C:1](CCO)=[CH:3]\P.[FH:2]
broken C1–F2, C3–H4; formed F2–H4
barrier 58.6 ± 0.6 kcal/mol, reaction energy +16.8 ± 0.6 kcal/mol

CC[C:1](CCO)([F:2])[CH2:3][PH2:4]>>CC[C:1](CCO)=[CH2:3].[F:2][PH2:4]
broken C1–F2, C3–P4; formed F2–P4
barrier 63.6 ± 0.6 kcal/mol, reaction energy +9.7 ± 0.6 kcal/mol

CCC(F)(CP)[CH2:1][CH2:2][OH:3]>>CCC(F)(CP)[CH:1]=[CH2:2].[OH2:3]
broken C1–H4, C2–O3; formed O3–H4
barrier 71.9 ± 0.6 kcal/mol, reaction energy +13.2 ± 0.6 kcal/mol

CCC(F)(CC[OH:3])[CH2:1][PH2:2]>>CCC(F)(CC[O:3][PH2:2])[CH3:1]
broken C1–P2, O3–H4; formed C1–H4, P2–O3
barrier 76.8 ± 0.7 kcal/mol, reaction energy -7.7 ± 0.6 kcal/mol

CCC(F)(CP)[CH2:1][CH2:2][OH:3]>>CCC(F)(CP)[CH3:1].[CH2:2]=[O:3]
broken C1–C2, O3–H4; formed C1–H4
barrier 94.6 ± 0.7 kcal/mol, reaction energy +17.3 ± 0.6 kcal/mol

O=[C:3]([O:2]c1ccnc[n:1]1)[CH3:4]>>O=[C:3]=[CH2:4].c1cc(=[O:2])[nH:1]cn1
broken O2–C3, C4–H5; formed N1–H5
barrier 40.6 ± 0.7 kcal/mol, reaction energy +26.8 ± 0.7 kcal/mol

c1cc(OC([CH3:1])=[O:2])ncn1>>c1cc(OC(=[CH2:1])[OH:2])ncn1
broken C1–H3; formed O2–H3
barrier 75.7 ± 0.7 kcal/mol, reaction energy +20.1 ± 0.7 kcal/mol

O=C(Oc1n[cH:2]nc[cH:1]1)[CH3:3]>>O=C1OC2=N[CH2:2]N=C[CH:1]2[CH2:3]1
broken C3–H4; formed C1–C3, C2–H4
barrier 103.2 ± 0.7 kcal/mol, reaction energy +13.8 ± 0.7 kcal/mol

O=C(Oc1ncn[cH:2][cH:1]1)[CH3:3]>>O=C1OC2=NC=N[CH2:2][CH:1]2[CH2:3]1
broken C3–H4; formed C1–C3, C2–H4
barrier 107.6 ± 2.1 kcal/mol, reaction energy +9.6 ± 0.7 kcal/mol